Computed reactions, easiest found (gas phase, no zero-point energy; reactants and products apart; closed-shell steps only; from a machine-learned potential)

Reactions of CC(F)(/C=C\O)CCF

| product | barrier (eV) | reaction energy (eV) | kind |
|---|---|---|---|
| C/C(=C\C=O)CCF.F | 1.12 ± 0.03 | +0.34 ± 0.03 | loss of hydrogen fluoride |
| C/C(=C/C=O)CCF.F | 1.39 ± 0.03 | +0.27 ± 0.03 | loss of hydrogen fluoride |
| C/C(F)=C\C=O.CCF | 3.04 ± 0.03 | +0.64 ± 0.03 |  |

Reactions of CC1=NOC=CN(F)O1.FC#CC#CN1NO1

| product | barrier (eV) | reaction energy (eV) | kind |
|---|---|---|---|
| CC1=NO[C@@H]2C(N3NO3)=C=C=C(F)[C@@H]2N(F)O1 | 1.06 ± 0.05 | -1.26 ± 0.05 | [4+2] cycloaddition |

Reactions of CC/C=C(\C1=CS1)C(C)(C)F

| product | barrier (eV) | reaction energy (eV) | kind |
|---|---|---|---|
| CC1C=C(C(C)(C)F)C(=S)C1 | 1.17 ± 0.03 | -2.34 ± 0.03 |  |

Reactions of C=C1C(CC)N1C#CCl

| product | barrier (eV) | reaction energy (eV) | kind |
|---|---|---|---|
| C=C(/C=C\C)N=C=CCl | 0.97 ± 0.03 | -1.70 ± 0.03 |  |
| C=C(/C=C/C)N=C=CCl | 0.99 ± 0.03 | -1.81 ± 0.03 |  |
| C#CC(CC)N=C=CCl | 1.50 ± 0.03 | -0.98 ± 0.03 |  |
| CCC1C2=[N+]1[C-]=C(Cl)C2 | 2.18 ± 0.03 | +1.42 ± 0.03 | ring closure (ring of 5) |
| C=C.CC1=CN1C#CCl | 3.28 ± 0.03 | +2.33 ± 0.03 | loss of ethylene |

Reactions of CC(F)(F)SC(=S)C1(F)CC1

| product | barrier (eV) | reaction energy (eV) | kind |
|---|---|---|---|
| CC(F)(F)SC1=C(F)CCS1 | 2.03 ± 0.09 | -0.76 ± 0.03 | [1,3] shift of a group |
| C=C(F)F.FC1(C(=S)S)CC1 | 2.16 ± 0.03 | +1.10 ± 0.03 |  |
| C=C/C(F)=C(\S)SC(C)(F)F | 2.28 ± 0.09 | -0.13 ± 0.03 |  |
| C/C=C(\F)C(=S)SC(C)(F)F | 2.49 ± 0.09 | -0.32 ± 0.03 |  |
| C=C(F)SC(=S)C1(F)CC1.F | 2.88 ± 0.03 | +0.87 ± 0.03 | loss of hydrogen fluoride |
| CC(F)=S.FC(=S)C1(F)CC1 | 2.96 ± 0.04 | +0.90 ± 0.03 |  |
| CC(F)(F)SC(=S)C1=CC1.F | 3.66 ± 0.03 | +1.56 ± 0.03 | loss of hydrogen fluoride |

Reactions of CC(=O)C(C)(CS)NO

| product | barrier (eV) | reaction energy (eV) | kind |
|---|---|---|---|
| C/C(O)=C(\C)CS.N=O | 2.06 ± 0.03 | +1.78 ± 0.03 |  |
| C[C@@]1(NO)CS[C@@]1(C)O | 2.09 ± 0.03 | +0.32 ± 0.03 |  |
| CNC(O)(CS)C(C)=O | 3.57 ± 0.03 | -1.32 ± 0.03 |  |
| CC(=O)C(C)(O)NCS | 3.58 ± 0.03 | -1.42 ± 0.03 |  |
| C=C(NO)C(C)=O.CS | 3.90 ± 0.03 | +0.95 ± 0.03 | loss of methanethiol |
| C=S.CC(=O)C(C)NO | 3.96 ± 0.03 | +1.30 ± 0.03 |  |

Reactions of CC(C)[C@@H]1C=C[C@@H](C)O1

| product | barrier (eV) | reaction energy (eV) | kind |
|---|---|---|---|
| C=C/C=C\C(O)C(C)C | 2.93 ± 0.02 | +0.46 ± 0.02 |  |
| CC(=O)C/C=C\C(C)C | 3.10 ± 0.02 | -0.11 ± 0.02 |  |
| C/C=C\CC(=O)C(C)C | 3.14 ± 0.02 | -0.10 ± 0.02 |  |
| CCC.Cc1ccco1 | 3.23 ± 0.02 | +0.17 ± 0.02 |  |
| C[C@@H]1C[C@H]2C[C@H](C)[C@H]2O1 | 4.48 ± 0.02 | +0.12 ± 0.02 |  |

Reactions of C[C@@H]1CCSC[C@H]1S

| product | barrier (eV) | reaction energy (eV) | kind |
|---|---|---|---|
| CC1C=CSCC1.S | 3.19 ± 0.02 | +0.85 ± 0.02 | loss of hydrogen sulfide |
| CC1=CCSCC1.S | 3.23 ± 0.02 | +0.87 ± 0.02 | loss of hydrogen sulfide |
| CCCCSCC=S | 3.44 ± 0.02 | +0.88 ± 0.02 |  |
| CSCCC(C)C=S | 3.56 ± 0.02 | +0.93 ± 0.02 |  |
| CC[C@@H](C)[C@H](S)C=S | 3.57 ± 0.09 | +0.86 ± 0.02 |  |
| C[C@H]1[C@H](S)CS[C@H]1C | 4.19 ± 0.02 | +0.05 ± 0.02 |  |